Computed activation energies (gas phase, electronic energies; relative to separate molecules; closed-shell steps only; ±0.8 kcal/mol)

CNC(=O)CCl.N#C[C@H]1C[C@H]1O

| product | barrier (kcal/mol) | kind |
|---|---|---|
| CCl.CNC(=O)O[C@@H]1C[C@@H]1C#N | 75.5 |  |